Addition, calculated barrier and reaction energy (electronic energies, gas phase; relative to separate molecules; closed-shell steps only; ±0.7 kcal/mol)

barrier, reaction energy in kcal/mol
COCCC(N)=O.NO | COCCC(N)(O)NO | 38.7 | +2.0
C#CCCC(N)=O.C=CO | NC(=O)CC=C=CCCO | 34.0 | -23.9
C1=CCC=C1.CC(=O)NCN | CC(=O)NCNC1C=CCC1 | 47.5 | -13.4
CC(N)=O.c1c[nH]cn1 | NC(=O)CC1C=NCN1 | 60.1 | +4.8
C=P.NC(=O)Cc1ccc(C(F)(F)F)cc1 | C=P[C@@H]1C=C(C(F)(F)F)C=C[C@H]1CC(N)=O | 90.8 | +5.7
C=CO.CC(=O)NCCO | CC(=O)N(CCO)CCO | 73.4 | -15.0
NC(=O)CF.Oc1ccccc1 | N[C@@](O)(CF)[C@@H]1C=CC=CC1=O | 34.9 | +17.6
CC(=O)Nc1ccco1.F | CC(=O)N[C@@H]1OC=C[C@H]1F | 50.0 | +3.7
NC(=O)CCCO.Nc1ccccc1 | NC(=O)CCCOC1CC=CC=C1N | 69.7 | +17.9
C#N.CC(=O)NCCO | CC(=O)NCCOC=N | 55.4 | -12.2